Calculated reactions (gas phase, no zero-point energy; closed-shell steps only; machine-learned potential)

Start: CC1=NP2O[C@@H]2[C@H]1Cl
- CC(=[N+]=[P-])C(Cl)C=O: barrier 41.3 ± 0.6 kcal/mol
- CC1=NP(Cl)OC=C1: barrier 47.6 ± 0.6 kcal/mol
- CC1N=POC=C1Cl: barrier 52.7 ± 0.6 kcal/mol
- CC1=C(Cl)COP=N1: barrier 59.3 ± 0.6 kcal/mol
- Cc1np(O)cc1Cl: barrier 61.5 ± 0.6 kcal/mol

Start: O=C1C(=S)[C@@H]2[C@H](O)SC[C@H]12
- O=CSCC1C=C(S)C1=O: barrier 32.2 ± 0.7 kcal/mol
- O=C[C@H]1C(=S)C(=O)[C@H]1CS: barrier 51.2 ± 0.7 kcal/mol
- OC1=C2SO[C@@H]3SC[C@H]1[C@H]23: barrier 62.1 ± 0.7 kcal/mol
- O[C@]12O[C@@H]3SC[C@H]1[C@@H]3C2=S: barrier 62.4 ± 0.7 kcal/mol
- O=C1O[C@@H]2SCC[C@@H]2C1=S: barrier 64.3 ± 2.1 kcal/mol
- O=C[C@H]1CS[C@H]2OC(=S)[C@H]21: barrier 76.6 ± 0.7 kcal/mol
- OC1=C2CS[C@@H](O)[C@H]2C1=S: barrier 87.0 ± 0.7 kcal/mol

Start: SC1=CC(c2ccco2)C1
- C=C(S)/C=C/c1ccco1: barrier 27.6 ± 0.7 kcal/mol
- S=C1CC(c2ccco2)C1: barrier 51.4 ± 0.7 kcal/mol
- CC(C=C=S)c1ccco1: barrier 67.4 ± 0.7 kcal/mol

Start: C[C@@H]1SC[C@H]1CBr
- C=CC(CS)CBr: barrier 57.5 ± 2.1 kcal/mol
- C/C=C/CBr.C=S: barrier 58.6 ± 2.1 kcal/mol
- Br.C=C1CSC1C: barrier 60.5 ± 0.5 kcal/mol
- C=CCBr.CC=S: barrier 67.6 ± 2.1 kcal/mol

Start: CC#C[C@@H]1C[C@H](N)[C@@H]1C
- CC#C[C@@H]1C=C[C@@H]1C.N: barrier 73.7 ± 0.6 kcal/mol
- C=C=C=C[C@@H](C)[C@H](C)N: barrier 79.6 ± 2.1 kcal/mol
- CC#C[C@H](C)[C@@H](C)C=N: barrier 89.4 ± 0.6 kcal/mol

Start: C1=C(C2CC2)CC1
- C=CC(=C)C1CC1: barrier 36.3 ± 0.3 kcal/mol
- C=CCC1=CCC1: barrier 62.2 ± 2.0 kcal/mol
- C=CC=C1CCC1: barrier 66.5 ± 0.3 kcal/mol
- CC/C=C1/C=CC1: barrier 79.1 ± 0.3 kcal/mol
- C#CC1CC1.C=C: barrier 79.9 ± 2.0 kcal/mol
- CCC=C=C1CC1: barrier 112.5 ± 0.4 kcal/mol